Easiest reactions found, calculated (electronic energies, gas phase; reactants and products apart; closed-shell steps only)

Reactions of BCC(N)=C=C(F)C(=C)N
→ CC(=[NH2+])/C(F)=C1/[BH2-]CC1=N: activation energy 39.6 ± 0.7 kcal/mol   ΔE -8.2 ± 0.7 kcal/mol

* * *

Reactions of CS/C=N\Br.NNCCC=S
→ CSCN(Br)S/C=C\CNN: activation energy 38.3 ± 0.8 kcal/mol   ΔE -0.2 ± 0.8 kcal/mol
→ CS.S=CCCNN/C=N\Br: activation energy 43.1 ± 0.8 kcal/mol   ΔE 0.7 ± 0.8 kcal/mol

* * *

Reactions of C=COC(C=C)CCO
→ O=CCC/C=C/CCO: activation energy 30.7 ± 0.4 kcal/mol   ΔE -14.8 ± 0.4 kcal/mol
→ O=CCC/C=C\CCO: activation energy 36.6 ± 0.4 kcal/mol   ΔE -16.3 ± 0.4 kcal/mol
→ C=C/C=C/CO.CC=O: activation energy 47.1 ± 0.4 kcal/mol   ΔE 3.8 ± 0.4 kcal/mol
→ C/C=C/CCO.C=C=O: activation energy 50.2 ± 0.4 kcal/mol   ΔE 3.8 ± 0.4 kcal/mol
→ C=CO[C@@H]1CCO[C@H]1C: activation energy 55.3 ± 0.4 kcal/mol   ΔE -13.0 ± 0.4 kcal/mol
→ C=C=CCCO.CC=O: activation energy 58.6 ± 0.4 kcal/mol   ΔE 17.6 ± 0.4 kcal/mol
→ C=CO[C@@H]1CCO[C@@H]1C: activation energy 59.3 ± 0.4 kcal/mol   ΔE -10.1 ± 0.4 kcal/mol
→ C=COC1CCOCC1: activation energy 67.3 ± 0.4 kcal/mol   ΔE -13.3 ± 0.4 kcal/mol
→ OCCC1=CCCCO1: activation energy 68.9 ± 0.4 kcal/mol   ΔE -25.4 ± 0.4 kcal/mol
→ C=CC1CCOCCO1: activation energy 71.8 ± 0.4 kcal/mol   ΔE -3.6 ± 0.4 kcal/mol
→ OCC[C@@H]1O[C@@H]2CC[C@H]12: activation energy 85.3 ± 0.4 kcal/mol   ΔE 7.9 ± 0.4 kcal/mol
→ C[C@@H]1C=CO[C@@H]1CCO: activation energy 92.4 ± 0.5 kcal/mol   ΔE -19.6 ± 0.4 kcal/mol
→ C=CO[C@@H]1CC[C@@H](O)C1: activation energy 101.3 ± 0.4 kcal/mol   ΔE -19.3 ± 0.4 kcal/mol

* * *

Reactions of CSP1CC(O)=C1C
→ C=C(O)/C(C)=P/SC: activation energy 21.2 ± 0.6 kcal/mol   ΔE 6.9 ± 0.6 kcal/mol
→ CC1=C(O)C=P1.CS: activation energy 65.8 ± 0.6 kcal/mol   ΔE 64.4 ± 0.6 kcal/mol
→ CSP(C)C(C)=C=O: activation energy 74.5 ± 0.6 kcal/mol   ΔE -4.2 ± 0.6 kcal/mol
→ CS/P=C(\C)C(C)=O: activation energy 75.0 ± 0.6 kcal/mol   ΔE -6.5 ± 0.6 kcal/mol

* * *

Reactions of C=COC(Br)/C=C/CC(=O)O
→ O=CCC(/C=C\Br)CC(=O)O: activation energy 33.0 ± 0.8 kcal/mol   ΔE -17.3 ± 0.8 kcal/mol
→ C=CCC(Br)OC=C.O=C=O: activation energy 44.6 ± 0.8 kcal/mol   ΔE -7.2 ± 0.8 kcal/mol
→ CC=O.O=C(O)CC=C=CBr: activation energy 59.6 ± 0.8 kcal/mol   ΔE 18.7 ± 0.8 kcal/mol
→ C=COC(Br)/C=C/C.O=C=O: activation energy 72.7 ± 0.8 kcal/mol   ΔE -6.8 ± 0.8 kcal/mol
→ C=C.O=C(Br)/C=C/CC(=O)O: activation energy 75.8 ± 2.1 kcal/mol   ΔE -3.0 ± 0.8 kcal/mol

* * *

Reactions of C#C[Si@@H](C)[C@H](C)O
→ C#C[Si](C)(O)CC: activation energy 56.5 ± 0.5 kcal/mol   ΔE -47.5 ± 0.5 kcal/mol
→ C=C=[SiH]C.C=CO: activation energy 63.7 ± 0.6 kcal/mol   ΔE 49.1 ± 0.5 kcal/mol
→ C#C[SiH](C)C=C.O: activation energy 68.3 ± 0.5 kcal/mol   ΔE 10.1 ± 0.5 kcal/mol
→ C=C1O[C@@H](C)[Si@@H]1C: activation energy 75.5 ± 0.5 kcal/mol   ΔE -0.3 ± 0.5 kcal/mol
→ C[C@@H]1OC=C[Si@H]1C: activation energy 79.8 ± 0.5 kcal/mol   ΔE -21.0 ± 0.5 kcal/mol
→ C[Si@@H]1C=CC[C@@H]1O: activation energy 81.1 ± 2.1 kcal/mol   ΔE -20.4 ± 0.5 kcal/mol

* * *

Reactions of C=COC(C=C)CC(=O)O
→ O=CCC/C=C/CC(=O)O: activation energy 30.0 ± 0.4 kcal/mol   ΔE -16.8 ± 0.4 kcal/mol
→ O=CCC/C=C\CC(=O)O: activation energy 35.5 ± 0.4 kcal/mol   ΔE -15.6 ± 0.4 kcal/mol
→ C=C[C-](CC(=O)O)/[O+]=C\C: activation energy 56.3 ± 0.4 kcal/mol   ΔE 39.3 ± 0.5 kcal/mol
→ C=C=CCC(=O)O.CC=O: activation energy 57.6 ± 0.4 kcal/mol   ΔE 17.7 ± 0.4 kcal/mol
→ C=C/C=C/C(=O)O.C=CO: activation energy 59.6 ± 0.4 kcal/mol   ΔE 9.8 ± 0.4 kcal/mol
→ C=CO[C@@H]1CC(=O)O[C@@H]1C: activation energy 59.6 ± 0.4 kcal/mol   ΔE -11.2 ± 0.4 kcal/mol
→ C=CC1CC(=O)OCCO1: activation energy 63.4 ± 0.5 kcal/mol   ΔE -0.6 ± 0.4 kcal/mol
→ C=CO[C@@H]1C=C(O)O[C@@H]1C: activation energy 77.6 ± 0.4 kcal/mol   ΔE 12.6 ± 0.4 kcal/mol
→ C=COC(C=C)C=C(O)O: activation energy 77.7 ± 0.4 kcal/mol   ΔE 25.0 ± 0.4 kcal/mol
→ C=C(O)O.C=C=COC=C: activation energy 82.1 ± 0.4 kcal/mol   ΔE 64.1 ± 0.4 kcal/mol

* * *

Reactions of CC(C)(N)C(=O)NN
→ CC1(C)NC1(O)NN: activation energy 62.2 ± 0.6 kcal/mol   ΔE 35.8 ± 0.6 kcal/mol
→ C=C(C)C(=O)NN.N: activation energy 70.2 ± 0.6 kcal/mol   ΔE 18.7 ± 0.6 kcal/mol